Calculated start, saddle point and product (gas phase, electronic energies; machine-learned potential, ±0.03 eV)

CCOC(C)/N=N/C → C/C=N/NC.CC=O (loss of acetaldehyde)

20
reactant, positions in Å
C -0.3 -0.6 -2.7
C 0.8 -0.3 -1.7
O 0.6 0.9 -0.9
C -0.3 0.7 0.1
C -0.7 2.1 0.6
N 0.4 0.1 1.2
N -0.3 -0.9 1.7
C 0.4 -1.6 2.8
H -0.1 -1.5 -3.2
H -1.3 -0.7 -2.2
H -0.3 0.2 -3.4
H 1.8 -0.2 -2.1
H 0.9 -1.2 -1.0
H -1.2 0.1 -0.1
H 0.2 2.7 0.9
H -1.2 2.7 -0.2
H -1.4 2.1 1.4
H 0.6 -2.6 2.5
H 1.4 -1.1 3.0
H -0.3 -1.6 3.6

20
transition state, 1.94 eV above the reactant
C -0.3 -0.9 -2.2
C 0.7 -0.3 -1.3
O 0.5 0.9 -0.8
C -0.7 1.0 0.4
C -0.8 2.5 0.6
N -0.0 0.3 1.4
N -0.0 -1.0 1.0
C 0.9 -1.8 1.8
H -0.0 -1.9 -2.5
H -1.3 -0.9 -1.8
H -0.4 -0.3 -3.1
H 1.7 -0.5 -1.4
H 0.3 -1.0 -0.1
H -1.5 0.5 -0.1
H 0.1 2.9 1.0
H -1.1 3.0 -0.3
H -1.6 2.6 1.4
H 1.0 -2.8 1.4
H 1.9 -1.3 1.9
H 0.5 -1.8 2.8

20
product, 0.16 eV relative to the reactant
C 0.5 -2.0 -3.4
C 0.8 -0.9 -2.5
O 0.1 -0.4 -1.6
C -0.9 1.7 1.3
C -0.8 3.1 1.9
N -0.5 0.7 2.0
N -0.6 -0.5 1.4
C 0.4 -1.5 1.9
H 1.2 -2.8 -3.3
H -0.6 -2.3 -3.3
H 0.6 -1.6 -4.5
H 1.8 -0.4 -2.6
H -0.7 -0.5 0.4
H -1.3 1.6 0.3
H -0.4 3.0 2.9
H -0.2 3.7 1.3
H -1.8 3.5 2.0
H 0.2 -2.4 1.4
H 1.4 -1.2 1.6
H 0.3 -1.6 2.9

Bond lengths, start to saddle to product (Å; atoms in order): C2–H13 1.09, 1.50, 3.29; O3–C4 1.40, 1.66, 3.79; N7–H13 2.87, 1.15, 1.02


C#C/C=C(\C)N(N)CON → C=C=CC(=C)N(N)CON ([1,5] hydrogen shift)

21
reactant, positions in Å
C -0.3 -1.9 3.5
C -0.1 -1.2 2.5
C 0.2 -0.4 1.3
C -0.7 -0.3 0.3
C -2.0 -1.0 0.3
N -0.5 0.6 -0.7
N -0.9 0.3 -2.0
C 0.6 1.5 -0.7
O 1.8 0.7 -1.1
N 2.9 1.6 -1.2
H -0.5 -2.5 4.3
H 1.1 0.1 1.3
H -2.8 -0.3 0.1
H -2.0 -1.8 -0.5
H -2.2 -1.5 1.2
H -0.6 -0.7 -2.3
H -1.9 0.2 -2.0
H 0.5 2.2 -1.5
H 0.8 1.9 0.2
H 3.6 1.1 -0.6
H 3.2 1.4 -2.1

21
transition state, 2.23 eV above the reactant
C -0.9 -1.7 2.8
C 0.2 -1.3 2.4
C 0.5 -0.5 1.3
C -0.5 -0.5 0.3
C -1.7 -1.2 0.5
N -0.5 0.5 -0.6
N -1.0 0.3 -1.9
C 0.6 1.5 -0.7
O 1.8 0.8 -1.2
N 2.8 1.8 -1.3
H -1.3 -2.6 3.3
H 1.4 0.1 1.2
H -2.6 -0.8 -0.0
H -1.7 -2.3 0.6
H -1.8 -1.1 2.1
H -0.7 -0.6 -2.2
H -2.1 0.3 -1.8
H 0.3 2.3 -1.4
H 0.8 1.9 0.3
H 3.6 1.4 -0.8
H 3.0 1.8 -2.3

21
product, 0.11 eV relative to the reactant
C -0.9 -1.3 3.5
C -0.4 -0.9 2.4
C 0.1 -0.5 1.2
C -0.7 -0.5 -0.0
C -1.5 -1.6 -0.3
N -0.6 0.6 -0.9
N -1.1 0.5 -2.2
C 0.5 1.4 -0.7
O 1.7 0.7 -1.2
N 2.8 1.7 -1.1
H -0.8 -2.3 3.8
H 1.1 -0.2 1.1
H -2.1 -1.6 -1.2
H -1.5 -2.4 0.4
H -1.3 -0.6 4.2
H -0.7 -0.4 -2.6
H -2.1 0.4 -2.1
H 0.4 2.3 -1.4
H 0.7 1.8 0.3
H 3.5 1.2 -0.6
H 3.1 1.7 -2.1

Bond lengths, start to saddle to product (Å; atoms in order): C5–H15 1.09, 1.55, 4.65; C1–H15 2.97, 1.29, 1.08